Substituent effects on [R]C=CCO (loss of hydrogen), computed (gas phase, no zero-point energy; closed-shell steps only; lowest routes found)

R = trimethylsilyl: C[Si](C)(C)/C=C/CO → C[Si](C)(C)/C=C/C=O.[H][H]

barrier, kcal/mol
C/C=C/CO → C/C=C/C=O.[H][H]: 91.0 ± 0.2
OC/C=C/[SiH3] → O=C/C=C/[SiH3].[H][H]: 92.0 ± 0.4
C[Si](C)(C)/C=C/CO → C[Si](C)(C)/C=C/C=O.[H][H]: 92.3 ± 0.6
CC(C)(C)/C=C/CO → CC(C)(C)/C=C/C=O.[H][H]: 94.5 ± 0.3
OC/C=C/C(F)F → O=C/C=C/C(F)F.[H][H]: 96.2 ± 0.5